Loss of hydrogen fluoride, calculated reaction energy (electronic energies, gas phase; products apart; closed-shell steps only; ±2 kJ/mol)

reaction energy in kJ/mol
- CC[C@@H]1C[C@H](F)N1C → CCC1C=CN1C.F: 107
- C[C@@H]1CCN[C@H]1F → CC1=CNCC1.F: 71
- CC(C)(F)CC(F)(Br)CO → CC(C)(F)C/C(Br)=C/O.F: 35
- CC(=O)OCCCF → C=CCOC(C)=O.F: 59
- O/C=C(\F)C1CCOC1 → F.O=C=CC1CCOC1: 22
- CNC(F)(S)C1C=C1 → CNC(=S)C1C=C1.F: -26